Loss of acetic acid, calculated (electronic energies, gas phase; products apart; closed-shell steps only; ±0.018 eV)

(barrier, reaction energy; eV)
CC(=O)OC1(Cl)CN1>>CC(=O)O.ClC1=NC1  1.57  0.90
C=CC(C)(C)OC(=C)O>>C=C=C(C)C.CC(=O)O  1.88  -0.16
CC(=O)OCC(C)C>>C=C(C)C.CC(=O)O  2.38  0.58
CC(=O)OCC1CCC1>>C=C1CCC1.CC(=O)O  2.40  0.69
CC(=O)OC[SiH3]>>C=[SiH2].CC(=O)O  2.81  1.24
CC(=O)OCC(N)=O>>CC(=O)O.NC=C=O  3.81  1.79